Loss of hydrogen fluoride: 18 computed examples (gas phase, no zero-point energy; products apart; closed-shell steps only; from a machine-learned potential, ±3 kJ/mol)

barrier, reaction energy in kJ/mol
- C=C=C1CC(F)C1 → C=C=C1C=CC1.F: 272, +73
- C=C(N)C[C@@H]1C[C@H]1F → C=C(N)CC1C=C1.F: 335, +155
- C[C@@]1(F)CCC(=O)[C@@H]1O → CC1=CCC(=O)C1O.F: 235, +63
- CCC(CF)O/N=C/O → C=C(CC)O/N=C/O.F: 284, +38
- CCCC(C)(F)C#COC → CC/C=C(/C)C#COC.F: 234, +45
- N=C1N=CC(CF)O1 → C=C1C=NC(=N)O1.F: 271, +17
- N[C@@H](F)[C@]1(O)[C@H](Cl)C[C@]1(F)Cl → F.N=C[C@]1(O)[C@H](Cl)C[C@]1(F)Cl: 273, +58
- C=NCC(F)=C=CCl → C=NC=C=C=CCl.F: 295, +59
- C=C(N)C[C@@H]1C[C@H]1F → C=C(N)CC1=CC1.F: 332, +143
- C=C[C@@](Cl)(Br)[C@H](F)CC → C=CC(Cl)(Br)/C=C\C.F: 292, +69
- C/C=N/CC(F)NC → C/C=N/C/C=N/C.F: 166, +59
- CC/C(C)=C\C(C)(F)CC → C/C=C(C)\C=C(\C)CC.F: 239, +54
- CC[C@@](O)(F)[C@@H](C)C=O → C/C=C(/O)C(C)C=O.F: 231, +95
- CC1=CC[C@@H]([C@@H](C)CF)N1 → C=C(C)C1CC=C(C)N1.F: 256, +47
- CCCC(C)(F)C#COC → C=C(C#COC)CCC.F: 236, +56
- CCC(O)(F)C#CS → C/C=C(/O)C#CS.F: 233, +61
- BSCC(/C=C/F)CNC → BSCC(C#C)CNC.F: 318, +102
- FCc1ccc[nH]1 → C=C1C=CC=N1.F: 194, +92